Substituent effects on [R]CCl with hydrogen cyanide, computed (electronic energies, gas phase; relative to separate molecules; closed-shell steps only; lowest routes found; ±0.017 eV)

R = methyl: C#N.CCCl → CC/N=C\Cl

barrier, eV
C#N.CCCCl → CCC/N=C\Cl: 2.93
C#N.CCCl → CC/N=C\Cl: 2.85
C#N.ClCCl → Cl/C=N\CCl: 2.75
C#N.FCCl → FC/N=C\Cl: 2.68
C#N.CC(=O)CCCl → CC(=O)CC/N=C\Cl: 3.02
C#N.ClCBr → Cl/C=N\CBr: 2.81